Hydrogen transfer between molecules, calculated reaction energy and barrier (gas phase, no zero-point energy; relative to separate molecules; products in contact; from a machine-learned potential)

reaction energy, barrier in kJ/mol
N=C1NNC1O.O[SiH2]S | NC1=[NH+]NC1O.O[SiH2][S-] | 6 ± 3 | 25 ± 3
C=C=C=NSN.S=C=CS | CC#C/N=[S+]/N.S=C=C[S-] | 45 ± 9 | 66 ± 3
C1=CNCCN=1.FC/N=C\Br | C1=CNCC[N-]1.FC=[N+]=CBr | -20 ± 9 | 87 ± 9
C#CC1=C(N=C)OO1.CCPN | C=C=C1O[O+]=C1N=C.CC[P-]N | 81 ± 9 | 126 ± 9
CSN=C(F)F.N=C1CSC1F | CS[N-]C(F)F.N=C1C[S+]=C1F | 141 ± 9 | 193 ± 9
C=C(C)SCBr.C=NC=C=NS | C=C(C)/[S+]=C\Br.C=N/C=C/[N-]S | 147 ± 9 | 196 ± 9
CC1OCN1C.F/C=C1/CC=N1 | C=[N+]1COC1C.F/C=C1/CC[N-]1 | 199 ± 4 | 202 ± 9